Easiest reactions found, calculated (gas phase, electronic energies; reactants and products apart; closed-shell steps only; machine-learned potential)

Start: C=C.N
* CCN, barrier 55.6 ± 0.2 kcal/mol   energy change -16.6 ± 0.2 kcal/mol
* C=CN.[H][H], barrier 89.2 ± 0.2 kcal/mol   energy change 15.2 ± 0.2 kcal/mol

* * *

Start: C=CC(F)(F)F.N
* NCCC(F)(F)F, barrier 43.5 ± 0.5 kcal/mol   energy change -18.2 ± 0.5 kcal/mol
* CC(N)C(F)(F)F, barrier 54.9 ± 0.5 kcal/mol   energy change -21.1 ± 0.5 kcal/mol
* C=CC(N)(F)F.F, barrier 73.1 ± 0.5 kcal/mol   energy change -1.4 ± 0.5 kcal/mol

* * *

Start: C#CC=C.N
* [CH-]=C([NH3+])C=C, barrier 39.9 ± 0.3 kcal/mol   energy change 37.3 ± 0.3 kcal/mol
* C=C=CCN, barrier 42.7 ± 0.4 kcal/mol   energy change -14.3 ± 0.4 kcal/mol
* CC=C=CN, barrier 47.3 ± 0.3 kcal/mol   energy change -17.1 ± 0.3 kcal/mol
* C#CC(C)N, barrier 58.7 ± 0.3 kcal/mol   energy change -14.7 ± 0.3 kcal/mol

* * *

Start: C=CC(F)(F)F.Nc1ccccc1
* NC1=C[C@@H]2C=C[C@H]1C[C@H]2C(F)(F)F, barrier 33.0 ± 0.9 kcal/mol   energy change -2.2 ± 0.9 kcal/mol
* NC1=C[C@@H]2C=C[C@H]1[C@H](C(F)(F)F)C2, barrier 33.7 ± 0.9 kcal/mol   energy change -2.0 ± 0.9 kcal/mol
* N[C@]12C=C[C@H](C=C1)[C@@H](C(F)(F)F)C2, barrier 34.2 ± 0.9 kcal/mol   energy change 2.2 ± 0.9 kcal/mol
* N=C1C=CC=CC1CCC(F)(F)F, barrier 35.9 ± 0.9 kcal/mol   energy change -1.5 ± 0.9 kcal/mol
* C[C@@H]([C@H]1C=CC=CC1=N)C(F)(F)F, barrier 43.7 ± 0.9 kcal/mol   energy change 1.3 ± 0.9 kcal/mol
* NC1=CCC=CC1/C=C/C(F)(F)F, barrier 61.6 ± 1.0 kcal/mol   energy change 9.4 ± 0.9 kcal/mol
* Nc1ccc(CCC(F)(F)F)cc1, barrier 62.4 ± 2.2 kcal/mol   energy change -29.4 ± 0.9 kcal/mol
* N[C@H]1C=C[C@H](/C=C/C(F)(F)F)C=C1, barrier 62.6 ± 0.9 kcal/mol   energy change 15.0 ± 0.9 kcal/mol
* NC1(/C=C\C(F)(F)F)C=CC=CC1, barrier 90.2 ± 2.2 kcal/mol   energy change 19.3 ± 0.9 kcal/mol

* * *

Start: C=C[SiH3].Nc1ccccc1
* NC1=C[C@@H]2C=C[C@H]1[C@@H]([SiH3])C2, barrier 32.8 ± 0.7 kcal/mol   energy change 2.3 ± 0.7 kcal/mol
* NC1=C[C@@H]2C=C[C@H]1C[C@H]2[SiH3], barrier 33.2 ± 0.7 kcal/mol   energy change 2.5 ± 0.7 kcal/mol
* NC1=C[C@@H]2C=C[C@H]1[C@H]([SiH3])C2, barrier 33.5 ± 0.7 kcal/mol   energy change 2.0 ± 0.7 kcal/mol
* N[C@]12C=C[C@H](C=C1)[C@@H]([SiH3])C2, barrier 34.7 ± 0.7 kcal/mol   energy change 6.4 ± 0.7 kcal/mol
* N=C1C=CC=CC1CC[SiH3], barrier 41.1 ± 0.7 kcal/mol   energy change 2.5 ± 0.7 kcal/mol
* C[C@@H]([SiH3])[C@H]1C=CC=CC1=N, barrier 41.1 ± 0.7 kcal/mol   energy change 3.9 ± 0.7 kcal/mol
* C=C[SiH2]C1C=CCC=C1N, barrier 47.6 ± 0.7 kcal/mol   energy change 2.7 ± 0.7 kcal/mol
* [SiH3]CCNc1ccccc1, barrier 48.6 ± 0.7 kcal/mol   energy change -18.2 ± 0.7 kcal/mol
* NC1(CC=[SiH2])C=CC=CC1, barrier 61.1 ± 0.7 kcal/mol   energy change 31.6 ± 0.7 kcal/mol
* C=C([SiH3])C1C=CCC=C1N, barrier 62.9 ± 0.7 kcal/mol   energy change 8.2 ± 0.7 kcal/mol

* * *

Start: C=CC(N)=O.Nc1ccccc1
* NC(=O)[C@@H]1C[C@H]2C=C[C@@H]1C=C2N, barrier 28.6 ± 0.9 kcal/mol   energy change 1.6 ± 0.8 kcal/mol
* NC1=CC[C@@H]2C=CC=C[C@]2(N)O1, barrier 37.8 ± 0.8 kcal/mol   energy change 21.4 ± 0.8 kcal/mol
* C[C@@H](C(N)=O)[C@H]1C=CC=CC1=N, barrier 39.5 ± 0.9 kcal/mol   energy change 1.8 ± 0.8 kcal/mol
* NC(=O)/C=C/C1(N)C=CCC=C1, barrier 62.9 ± 0.8 kcal/mol   energy change 12.9 ± 0.8 kcal/mol